Isomers by computed energy, kcal/mol (gas phase, no zero-point energy; best shapes found; machine-learned potential, ±0.6 kcal/mol)

isomer,energy
CC1(O)CC=NO1,0.0
CC(=O)C/C=N\O,6.0
C=C(O)C/C=N\O,16.3
CC(=O)CCN=O,20.4
CC1(O)C[C]NO1,35.0

isomer,energy
CC1=CC(=S)C2=C(CC2)C1,0.0
C=C1CC(C)=C=C(S)C1=C,40.5
CC1=C=C(S)C2=C(CC2)C1,54.7
CC12CC#CC(S)=C1CC2,67.1

isomer,energy
COC(/C=C/C#N)CC=O,0.0
C=COC(C#N)/C=C\OC,20.8
CO/C=C\C=C=NCC=O,29.5

isomer,energy
C=C1C(=O)NCCC1=S,0.0
C=C=C(S)CCN=C=O,29.5
C=NC(=O)C(=C)C(C)=S,29.8
C=NC(=O)C(=C)C(=C)S,33.5
C=NC(=O)C1(C)SC1=C,36.4